Calculated barriers for different R in [R]c1cccc([O-])c1 ([1,4] hydrogen shift) (gas phase, no zero-point energy; closed-shell steps only; lowest routes found; ±0.6 kcal/mol)

R = methoxy: COc1cccc([O-])c1 → COc1c[c-]cc(O)c1

barrier relative to R = H, reaction energy (kcal/mol)
trifluoromethyl: -1, 48
acetyl: 0, 48
4-pyridyl: -2, 48
cyano: 0, 48
bromo: -3, 47
chloro: -2, 48
ethynyl: -1, 48
allyl: -1, 49
formyl: 1, 48
methoxy: -3, 49
acetamido: 0, 48
phenyl: -1, 48
chloromethyl: -1, 48
cyclobutyl: 0, 49
fluoromethyl: -1, 48
2-hydroxyethyl: 3, 49
methoxymethyl: 2, 51
carbamoyl: -2, 48
difluoromethyl: 0, 50
trifluoromethoxy: -2, 47
methoxycarbonyl: -1, 49
silyl: -1, 49
methyl: -2, 49
hydroxymethyl: -2, 48
4-methoxyphenyl: -2, 48
cyanomethyl: -1, 48
4-fluorophenyl: -2, 48
H: 0, 49
2-thienyl: -1, 48
mercapto: -2, 48
aminomethyl: 0, 49
carboxy: -1, 49
isopropenyl: -3, 49
(R = H: 146 kcal/mol)